Lowest calculated barriers found (gas phase, electronic energies; products apart; closed-shell steps only)

O=C1ON2[C@H]1[C@@]2(F)Cl
* O=C=CC(F)(Cl)N=O, Ea = 28.4 ± 2.1 kcal/mol, energy change -0.1 ± 0.6 kcal/mol
* FC1(Cl)C=N1.O=C=O, Ea = 36.8 ± 0.6 kcal/mol, energy change -48.4 ± 0.6 kcal/mol  (retro-[2+2] cycloaddition)
* O=C1O[C@@]2(F)[C@@H]1N2Cl, Ea = 58.2 ± 0.6 kcal/mol, energy change 1.0 ± 0.6 kcal/mol
* [O-]C1=C2[NH+](O1)C2(F)Cl, Ea = 60.6 ± 0.6 kcal/mol, energy change 46.6 ± 0.6 kcal/mol  ([1,2] hydrogen shift)
* OC1=C2N(O1)C2(F)Cl, Ea = 90.4 ± 0.6 kcal/mol, energy change 52.5 ± 0.6 kcal/mol  ([1,3] hydrogen shift)

C#CCC(=O)O
* C=C=C.O=C=O, Ea = 42.9 ± 0.2 kcal/mol, energy change -7.6 ± 0.3 kcal/mol  (loss of carbon dioxide)
* C#CC=C(O)O, Ea = 68.3 ± 0.2 kcal/mol, energy change 15.8 ± 0.2 kcal/mol  ([1,3] hydrogen shift)
* O=C(O)C1C=C1, Ea = 70.9 ± 0.2 kcal/mol, energy change 15.4 ± 0.2 kcal/mol
* C#CC=C=O.O, Ea = 74.1 ± 0.2 kcal/mol, energy change 34.0 ± 0.2 kcal/mol  (loss of water)
* C#CC.O=C=O, Ea = 74.3 ± 0.2 kcal/mol, energy change -9.0 ± 0.2 kcal/mol  (loss of carbon dioxide)
* Oc1ccco1, Ea = 75.9 ± 0.2 kcal/mol, energy change -11.3 ± 0.3 kcal/mol
* C=C=CC(=O)O, Ea = 81.8 ± 0.3 kcal/mol, energy change -3.8 ± 0.2 kcal/mol  ([1,3] shift of a group)
* OC1C=C=CO1, Ea = 86.8 ± 0.3 kcal/mol, energy change 60.9 ± 0.2 kcal/mol

C#COc1ccccc1
* O=C=Cc1ccccc1, Ea = 60.3 ± 0.4 kcal/mol, energy change -42.6 ± 0.4 kcal/mol  ([1,3] shift of a group)

C=C(C)N(CC)CCN
* CCN1CCNC1(C)C, Ea = 57.0 ± 0.6 kcal/mol, energy change -13.5 ± 0.6 kcal/mol
* C=C([CH2-])[NH+](CC)CCN, Ea = 74.7 ± 0.6 kcal/mol, energy change 50.2 ± 0.6 kcal/mol  ([1,3] hydrogen shift)
* C=C(C)N(C)CC.C=N, Ea = 99.8 ± 0.6 kcal/mol, energy change 21.1 ± 0.6 kcal/mol